Calculated relative energies of isomers, kJ/mol (gas phase, electronic energies; best shapes found; ±3 kJ/mol)

N#C[C@@]1(Cl)CCN[C@H]1O < NCCC(Cl)=C=NC=O < OC1N=C=C(Cl)CCN1
0, 139, 181

CC1(N)COCB1O < CC(=[NH2+])[B-]1(O)COC1 < CC(=[NH2+])[B-]1(CO)CO1
0, 129, 149